Calculated reactions (electronic energies, gas phase; closed-shell steps only; from a machine-learned potential, ±3 kJ/mol)

CCC(C)SC(C)(C)C

| product | barrier (kJ/mol) | kind |
|---|---|---|
| C/C=C\C.CC(C)(C)S | 304 |  |
| CCC(C)SCC(C)C | 387 |  |
| CC(C)CSC(C)(C)C | 401 |  |

---

C/C=N\OC(C)O

| product | barrier (kJ/mol) | kind |
|---|---|---|
| C/C=[NH+]\[O-].CC=O | 101 | loss of acetaldehyde |
| C/C=N\O.CC=O | 217 | loss of acetaldehyde |
| CC=O.CCN=O | 239 | loss of acetaldehyde |
| C=CO.CCN=O | 287 |  |

---

CSC1(C/C=C(\C)Br)CN1

| product | barrier (kJ/mol) | kind |
|---|---|---|
| C=CC(C)Br.CSC1=NC1 | 235 |  |
| CNCC(=S)C/C=C(\C)Br | 307 |  |
| C=CC(C)Br.CSC1=CN1 | 346 |  |
| CS[C@]12C[C@H]([C@@H](C)Br)N1C2 | 350 |  |
| C[C@]1(Br)CC[C@]2(CN2)SC1 | 433 |  |

---

CCC(S)CC(=O)CCP

| product | barrier (kJ/mol) | kind |
|---|---|---|
| C=C(O)CC(S)CC.C=P | 230 |  |
| CCC(S)/C=C(/O)CCP | 289 | [1,3] hydrogen shift |
| CC[C@H](S)C[C@@H]1CCPO1 | 293 |  |
| C/C=C\CC(=O)CCP.S | 307 | loss of hydrogen sulfide |
| CCC(S)C/C(O)=C/CP | 309 | [1,3] hydrogen shift |
| CC.O=C(CC=S)CCP | 340 | loss of ethane |
| CCC(C)S.O=C1CCP1 | 362 |  |

---

CNN(S)C(=C=O)NCN

| product | barrier (kJ/mol) | kind |
|---|---|---|
| CNC(=O)/C(=N/S)NCN | 73 | [1,3] shift of a group |
| CNN(S)C1=C(O)NCN1 | 162 |  |
| C/N=N/S.NCNC#CO | 180 |  |
| C=N.CNN(S)C(N)=C=O | 266 |  |

---

C=C(C#CCC=N)N=N

| product | barrier (kJ/mol) | kind |
|---|---|---|
| C=C=C=CCC=N.N#N | 73 | loss of nitrogen |
| CC(=C=C=CC=N)N=N | 299 | [1,5] hydrogen shift |

---

C/N=C(/S)C(=O)Cl

| product | barrier (kJ/mol) | kind |
|---|---|---|
| C=N/C(S)=C(\O)Cl | 186 | [1,5] hydrogen shift |

---

N#COC1=NNC1

| product | barrier (kJ/mol) | kind |
|---|---|---|
| C=C(N=N)OC#N | 140 | ring opening |
| N#COC1[CH-][NH+]=N1 | 232 | [1,2] hydrogen shift |
| N=C=O.[CH-]1C2=N[NH+]12 | 323 | loss of isocyanic acid |